Calculated relative energies of isomers, kcal/mol (gas phase, electronic energies; best shapes found; machine-learned potential, ±0.6 kcal/mol)

| isomer | energy |
|---|---|
| CCCC(C=N)OCC | 0.0 |
| CCOCCC(C)C=N | 2.1 |
| CCO[C@H]1C[C@@H](C)[C@@H]1N | 4.7 |

| isomer | energy |
|---|---|
| C=C/C(S)=C/C | 0.0 |
| C=CC(S)C=C | 8.3 |
| C=CC1(S)CC1 | 11.8 |
| S[C@@H]1[C@@H]2CC[C@H]12 | 18.2 |

| isomer | energy |
|---|---|
| C/C(Cl)=C\N=C\Cl | 0.0 |
| [C-]#[N+][C@H](Cl)[C@@H](C)Cl | 7.0 |
| C[C@]1(Cl)C=N[C@@H]1Cl | 8.6 |
| CC(Cl)(Cl)C1C=N1 | 24.2 |

| isomer | energy |
|---|---|
| CCC1=NNC(=O)CC1 | 0.0 |
| CCC1=NNCCC1=O | 15.4 |
| CC/C(CC=C=O)=N/N | 39.0 |
| CCC1(N=N)CCC1=O | 42.8 |

| isomer | energy |
|---|---|
| CC(=O)O[C@H]1C[C@H](O)CP1C | 0.0 |
| CC(=O)OC(CC=O)P(C)C | 7.3 |
| CP1C[C@](C)(O)O[C@H]1CC=O | 11.2 |
| CC(=O)OC(/C=C/O)P(C)C | 14.0 |
| C=C(O)OC(CC=O)P(C)C | 33.4 |

| isomer | energy |
|---|---|
| O/N=C\CC1CN=N1 | 0.0 |
| O/N=C1\CC2CN1N2 | 7.5 |
| O=N[C@H]1C[C@@H]2CN1N2 | 21.4 |

| isomer | energy |
|---|---|
| CC(=O)OC(CC#N)C(=O)O | 0.0 |
| CC(=O)OC1CC(=N)OC1=O | 3.4 |
| CC(=O)OC(CC#N)=C(O)O | 25.1 |
| C=C(O)OC(CC#N)C(=O)O | 27.7 |
| C[C@]1(O)N=C=C[C@H](C(=O)O)O1 | 64.2 |

| isomer | energy |
|---|---|
| CNOC(=O)CBr | 0.0 |
| CNOCC(=O)Br | 11.8 |
| CNO/C(O)=C\Br | 23.9 |

| isomer | energy |
|---|---|
| CN[C@H](C)[C@H](C#N)NC=O | 0.0 |
| CN[C@H](C)[C@]1(C#N)N[C@@H]1O | 30.1 |
| C[C@H]1N(C)C(=N)[C@]12N[C@@H]2O | 40.6 |

| isomer | energy |
|---|---|
| CC(=O)OCC(CO)OC(C)=O | 0.0 |
| CC(=O)OC[C@H]1CO[C@](C)(O)O1 | 6.6 |
| C=C(O)OC(CO)COC(C)=O | 28.4 |